Computed barriers and reaction energies (gas phase, electronic energies; products apart; ±0.03 eV)

N[C:1](N)([OH:2])[O:3]/N=C/O → N[C:1](N)=[O:2].O/C=N/[OH:3] (fragmentation): broken C1–O3, O2–H4; formed O3–H4; barrier 1.08 eV   ΔE -0.30 eV

N[C:1](O/N=C/O)([NH2:2])[OH:3] → N[C:1](O/N=C/O)=[O:3].[NH3:2] (loss of ammonia): broken C1–N2, O3–H4; formed N2–H4; barrier 1.62 eV   ΔE -0.19 eV

NC(N)(O)O/[N:1]=C/[OH:2] → NC(N)(O)O[NH:1]C=[O:2] ([1,3] hydrogen shift): broken O2–H3; formed N1–H3; barrier 1.80 eV   ΔE -0.18 eV

N[C:1](O/N=C/O)([NH2:2])[OH:3] → N[C:1](O/N=C/O)=[NH:2].[OH2:3] (loss of water): broken C1–O3, N2–H4; formed O3–H4; barrier 2.04 eV   ΔE +0.35 eV

COCO[C:1](CS)([NH2:2])[Cl:3] → COCO[C:1](CS)=[NH:2].[ClH:3] (loss of hydrogen chloride): broken C1–Cl3, N2–H4; formed Cl3–H4; barrier 0.67 eV   ΔE +0.31 eV

COCO[C:1](N)([Cl:2])[CH2:3]S → COCO/[C:1](N)=[CH:3]/S.[ClH:2] (loss of hydrogen chloride): broken C1–Cl2, C3–H4; formed Cl2–H4; barrier 0.79 eV   ΔE +0.79 eV

COC[O:1][C:2](Cl)(CS)[NH2:3] → COC[OH:1].SC[C:2](Cl)=[NH:3] (fragmentation): broken O1–C2, N3–H4; formed O1–H4; barrier 2.59 eV   ΔE +0.58 eV

COCO[C:1](Cl)([NH2:2])[CH2:3]S → COCO/[C:1](Cl)=[CH:3]/S.[NH3:2] (loss of ammonia): broken C1–N2, C3–H4; formed N2–H4; barrier 3.31 eV   ΔE +1.22 eV